Calculated relative energies of isomers, kcal/mol (electronic energies, gas phase; best shapes found; from a machine-learned potential, ±0.5 kcal/mol)

O=C(F)/N=[N+](\[O-])Cl < O=C(F)/[N+]([O-])=N\Cl < O=C(F)N1ON1Cl
0, 10, 43

CC(=O)C[C@@H]1CC[C@H](C)C1 < C=CCCCCCC(C)=O < CC(=O)CCCC1CCC1 < C=C(O)CCCC1CCC1
0, 18, 21, 32